Partners for O=C1C=C(c2ccncc2)C(=O)N1: lowest calculated barriers found (gas phase, no zero-point energy; relative to separate molecules; machine-learned potential, ±0.05 eV)

| partner | products | barrier (eV) | reaction energy (eV) |
|---|---|---|---|
| vinyl alcohol | O=CCC1(c2ccncc2)CC(=O)NC1=O | 1.09 | -1.24 |
| ozone | O=C1C=C([C@]23C=CN=C[C@H]2OOO3)C(=O)N1 | 0.61 | -0.70 |
| phosphaethene | O=C1NC(=O)[C@H]2CP[C@H]3C=NC=CC3=C12 | 0.49 | -1.04 |
| nitrone | CN(O)COC1=NC(=O)C(c2ccncc2)=C1 | 0.23 | 0.14 |
| formonitrile oxide | O=C1NC(=O)[C@]2(c3ccncc3)ON=C[C@H]12 | 0.38 | -1.73 |